Computed activation energies (electronic energies, gas phase; relative to separate molecules; closed-shell steps only)

CC=[C:1]=N/C=C\C(C)=[CH:2]/C>>C/C=[C:1]1\N=CC=C(C)[CH:2]1C
formed C1–C2
activation energy 0.79 ± 0.03 eV


CN([CH:1]=[S:2])[S:3][SH:4]>>CN1[CH:1]([SH:2])[S:3]1=[S:4]
broken S4–H5; formed C1–S3, S2–H5
activation energy 1.25 ± 0.02 eV

CN(C=[S:1])[S:2][SH:3]>>C/[N+](=C\[S:1][SH:3])[S-:2]
broken S2–S3; formed S1–S3
activation energy 2.27 ± 0.02 eV

SS[N:2](C=[S:3])[CH3:1]>>SS/[N:2]=C/[S:3][CH3:1]
broken C1–N2; formed C1–S3
activation energy 2.74 ± 0.02 eV


COCc1cccc[cH:1]1.C[S+](C)[CH2-:2]>>COCC1=C[CH-]C=C[CH:1]1[CH2:2][S+](C)C
formed C1–C2
activation energy 1.30 ± 0.04 eV


CC(C)(C)C([CH:1](C)C)=[O:2]>>CC(C)(C)C(=[C:1](C)C)[OH:2]
broken C1–H3; formed O2–H3
activation energy 3.15 ± 0.02 eV

CC(C)(C)[C:3](=O)[CH:2](C)[CH3:1]>>CC(C)(C)[CH:3]=O.C[CH:2]=[CH2:1]
broken C1–H4, C2–C3; formed C3–H4
activation energy 3.59 ± 0.02 eV

CC(C)[C:1](=O)[C:2](C)(C)[CH3:3]>>CC(C)[CH:1]=O.C[C:2](C)=[CH2:3]
broken C1–C2, C3–H4; formed C1–H4
activation energy 3.84 ± 0.02 eV

C[CH:1](C)[C:2](=O)[C:3](C)(C)C>>C[C:1](C)=[C:2]=O.C[CH:3](C)C
broken C1–H4, C2–C3; formed C3–H4
activation energy 3.91 ± 0.02 eV

CC(C)C(=[O:1])[C:2](C)(C)[CH3:3]>>CC(C)C([O:1][CH3:3])=[C:2](C)C
broken C2–C3; formed O1–C3
activation energy 4.41 ± 0.02 eV